Calculated start, saddle point and product (electronic energies, gas phase; from a machine-learned potential, ±0.5 kcal/mol)

CC1=CNN=C=C1 → C/C(C=N)=C/C#N (ring opening)

Reactant (Å):
C -1.03 -1.55 0.22
C -0.20 -0.36 -0.12
C 0.15 0.60 0.81
N 0.72 1.76 0.44
N 0.81 2.16 -0.88
C 0.82 1.12 -1.70
C 0.47 -0.17 -1.35
H -0.58 -2.46 -0.17
H -2.02 -1.46 -0.22
H -1.15 -1.66 1.30
H -0.00 0.47 1.88
H 1.05 2.42 1.12
H 0.74 -1.01 -1.97

Transition state (Å), 3.9 kcal/mol above it:
C -0.92 -1.58 0.25
C -0.19 -0.34 -0.14
C 0.03 0.68 0.82
N 0.51 1.83 0.46
N 1.02 2.12 -1.00
C 1.02 1.08 -1.74
C 0.46 -0.18 -1.34
H -0.58 -2.44 -0.33
H -1.99 -1.47 0.07
H -0.79 -1.81 1.31
H -0.14 0.48 1.87
H 0.79 2.52 1.14
H 0.56 -1.03 -2.00

Product (Å), at -52.7 kcal/mol:
C -0.72 -1.63 0.21
C -0.10 -0.30 -0.10
C -0.12 0.68 1.01
N -0.04 1.94 0.80
N 1.69 2.07 -2.11
C 1.11 1.16 -1.68
C 0.45 -0.05 -1.29
H -0.67 -2.30 -0.65
H -1.76 -1.51 0.50
H -0.21 -2.10 1.05
H -0.23 0.25 2.01
H -0.06 2.45 1.67
H 0.44 -0.82 -2.05

Bond lengths, start to saddle to product (Å; atoms in order): N4-N5 1.38, 1.57, 3.38